[1,4] hydrogen shift: 6 computed examples (gas phase, electronic energies; closed-shell steps only)

(barrier, reaction energy; kcal/mol)
[C-]#[N+]C[C]N=S → [C-]#[N+]C=C=NS: 50.5 ± 0.4, 6.3 ± 0.4
C=C=C(N)OC → C=C[C-](N)[O+]=C: 39.5 ± 0.4, 21.7 ± 2.0
CCOC(=N)C(=O)O → CCOC(=[NH2+])C(=O)[O-]: 18.7 ± 0.6, 16.0 ± 0.6
C=C(P)C/C(F)=C/S → C=C([PH-])CC(F)C=[SH+]: 47.5 ± 2.1, 39.9 ± 2.1
S=CC1(Cl)CC=NO1 → [SH+]=CC1(Cl)C=C[N-]O1: 50.7 ± 2.1, 46.0 ± 2.1
CP(C)c1cccc([N+]#N)c1 → C=P(C)=C1C=C([N+]#N)C=CC1: 68.2 ± 2.2, 32.7 ± 0.8